Computed barriers and reaction energies (electronic energies, gas phase; products apart; ±0.5 kcal/mol)

reactant: CO[C@:1]1([OH:2])[B:3](C)OCO[C@H:4]1[Br:5]
product: CO[C:1]1=[CH:4]OCO[B:3](C)[O:2]1.[BrH:5]
bonds: broken C1–B3, O2–H6, C4–Br5; formed O2–B3, Br5–H6
barrier: 38.9 kcal/mol
reaction energy: -8.9 kcal/mol

reactant: CO[C@:1]1([OH:2])[B:3](C)OCO[C@H:4]1[Br:5]
product: CO[C:1](=[O:2])[CH:4]1OCO[B:3]1C.[BrH:5]
bonds: broken C1–B3, O2–H6, C4–Br5; formed B3–C4, Br5–H6
barrier: 44.1 kcal/mol
reaction energy: -9.2 kcal/mol

reactant: CB1OCO[C@@H:3](Br)[C@:2]1(O)[O:1]C
product: CB1OCO[C:3](Br)=[C:2]1O.C[OH:1]
bonds: broken O1–C2, C3–H4; formed O1–H4
barrier: 47.4 kcal/mol
reaction energy: 13.0 kcal/mol

reactant: CB1OCO[C@@H](Br)[C@@:2]1([O:1]C)[OH:3]
product: CB1OCOC(Br)[C:2]1=[O:3].C[OH:1]
bonds: broken O1–C2, O3–H4; formed O1–H4
barrier: 48.4 kcal/mol
reaction energy: 12.2 kcal/mol

reactant: CO[C@:1]1([OH:2])B(C)OCO[C@H:3]1Br
product: CO[C:1](B(C)OCO[CH2:3]Br)=[O:2]
bonds: broken C1–C3, O2–H4; formed C3–H4
barrier: 73.6 kcal/mol
reaction energy: -7.3 kcal/mol

reactant: CO[C@]1([OH:1])B(C)OCO[C@H:2]1[Br:3]
product: COC1([OH:1])B(C)OCO[C:2]1.[BrH:3]
bonds: broken O1–H4, C2–Br3, C2–H5; formed O1–H5, Br3–H4
barrier: 80.1 kcal/mol
reaction energy: 65.5 kcal/mol

reactant: O=[C:2]=C(F)CC[NH2:1]
product: [O-][C:2]1=C(F)CC[NH2+:1]1
bonds: formed N1–C2
barrier: 0.8 kcal/mol
reaction energy: -0.7 kcal/mol

reactant: O=[C:4]=C(F)[CH2:3][CH2:2][NH2:1]
product: O=[CH:4]C(F)=[CH2:3].[NH:1]=[CH2:2]
bonds: broken N1–H5, C2–C3; formed C4–H5
barrier: 55.0 kcal/mol
reaction energy: 9.5 kcal/mol

reactant: O=C=C(F)[CH2:3][CH2:2][NH2:1]
product: O=C=C(F)[CH:3]=[CH2:2].[NH3:1]
bonds: broken N1–C2, C3–H4; formed N1–H4
barrier: 60.1 kcal/mol
reaction energy: 12.3 kcal/mol

reactant: S[C:2]1([OH:1])N[SiH2][S:3]1
product: S[C:2](N[SiH2][SH:3])=[O:1]
bonds: broken O1–H4, C2–S3; formed S3–H4
barrier: 17.0 kcal/mol
reaction energy: -29.5 kcal/mol

reactant: O[C:1]1([SH:2])N[SiH2][S:3]1
product: O[C:1](N[SiH2][SH:3])=[S:2]
bonds: broken C1–S3, S2–H4; formed S3–H4
barrier: 17.8 kcal/mol
reaction energy: -28.7 kcal/mol

reactant: OC1([SH:1])S[SiH2][NH:2]1
product: OC1([S-:1])S[SiH2][NH2+:2]1
bonds: broken S1–H3; formed N2–H3
barrier: 32.8 kcal/mol
reaction energy: 17.2 kcal/mol

reactant: S[C:2]1([OH:1])S[SiH2][NH:3]1
product: S[C:2](S[SiH2][NH2:3])=[O:1]
bonds: broken O1–H4, C2–N3; formed N3–H4
barrier: 37.0 kcal/mol
reaction energy: -23.6 kcal/mol

reactant: N1[SiH2]S[C:2]1([OH:1])[SH:3]
product: N1[SiH2]S[C:2]1=[S:3].[OH2:1]
bonds: broken O1–C2, S3–H4; formed O1–H4
barrier: 37.1 kcal/mol
reaction energy: -4.9 kcal/mol